Calculated reactions, lowest barriers found (electronic energies, gas phase; products apart; closed-shell steps only; ±0.6 kcal/mol)

{
 "reactant": "CSC(O)C(=O)CCF",
 "reactions_kcal_mol": [
  {
   "product": "C=S.O/C=C(\\O)CCF",
   "barrier": 47.6,
   "reaction_energy": 38.6
  },
  {
   "product": "C=S.O/C=C(/O)CCF",
   "barrier": 48.0,
   "reaction_energy": 41.5
  },
  {
   "product": "CS.O=CC(=O)CCF",
   "barrier": 55.3,
   "reaction_energy": 21.4,
   "type": "loss of methanethiol"
  },
  {
   "product": "CS/C(O)=C(\\O)CCF",
   "barrier": 71.6,
   "reaction_energy": 9.2,
   "type": "[1,3] hydrogen shift"
  },
  {
   "product": "CSC(O)/C(O)=C/CF",
   "barrier": 72.0,
   "reaction_energy": 12.1,
   "type": "[1,3] hydrogen shift"
  },
  {
   "product": "CCF.CSC=O.[C-]#[O+]",
   "barrier": 79.1,
   "reaction_energy": 12.6
  },
  {
   "product": "O[C@H]1SC[C@@]1(O)CCF",
   "barrier": 89.3,
   "reaction_energy": 8.2
  }
 ]
}

{
 "reactant": "N#CC(O)C(=O)Cc1cccs1",
 "reactions_kcal_mol": [
  {
   "product": "N#CC(O)/C(O)=C\\c1cccs1",
   "barrier": 70.9,
   "reaction_energy": 9.3,
   "type": "[1,3] hydrogen shift"
  },
  {
   "product": "N#C[C@H]1O[C@H]2C=CS[C@@H]2CC1=O",
   "barrier": 72.5,
   "reaction_energy": 18.1
  },
  {
   "product": "N=C=CO.O=C=Cc1cccs1",
   "barrier": 74.4,
   "reaction_energy": 58.1
  }
 ]
}

{
 "reactant": "C/C=C(/C)N1C=CCC1=O",
 "reactions_kcal_mol": [
  {
   "product": "C/C=C(/C)[N+]1=CCC=C1[O-]",
   "barrier": 52.0,
   "reaction_energy": 31.1,
   "type": "[1,2] hydrogen shift"
  },
  {
   "product": "C\\C=C(C)/N=C/C=C\\C=O",
   "barrier": 55.3,
   "reaction_energy": 28.4
  },
  {
   "product": "C=C[C@]1(C)[C@@H]2CCC(=O)N21",
   "barrier": 61.4,
   "reaction_energy": 21.4
  },
  {
   "product": "C/C=C(/C)n1cccc1O",
   "barrier": 70.5,
   "reaction_energy": 8.4,
   "type": "[1,3] hydrogen shift"
  }
 ]
}

{
 "reactant": "CC(=O)CC(=O)C(N)O",
 "reactions_kcal_mol": [
  {
   "product": "CC(=O)CC(=O)C=O.N",
   "barrier": 38.5,
   "reaction_energy": 16.7,
   "type": "loss of ammonia"
  },
  {
   "product": "C[C@]1(O)CC(=O)[C@@H](O)N1",
   "barrier": 40.0,
   "reaction_energy": -2.9
  },
  {
   "product": "C[C@]1(O)CC(=O)[C@@H](N)O1",
   "barrier": 41.9,
   "reaction_energy": -2.9
  },
  {
   "product": "C[C@]1(O)CC(=O)[C@H](N)O1",
   "barrier": 42.6,
   "reaction_energy": -1.9
  },
  {
   "product": "C=C(O)C(N)O.C=C=O",
   "barrier": 58.1,
   "reaction_energy": 40.1,
   "type": "loss of ketene"
  },
  {
   "product": "CC(=O)CC(=O)C=N.O",
   "barrier": 59.6,
   "reaction_energy": 15.7,
   "type": "loss of water"
  },
  {
   "product": "CC(=O)/C=C(/O)C(N)O",
   "barrier": 60.5,
   "reaction_energy": 2.0,
   "type": "[1,3] hydrogen shift"
  },
  {
   "product": "C/C(O)=C\\C(=O)C(N)O",
   "barrier": 61.0,
   "reaction_energy": 6.2,
   "type": "[1,3] hydrogen shift"
  }
 ]
}